Calculated relative energies of isomers, kcal/mol (gas phase, no zero-point energy; best shapes found; machine-learned potential, ±0.6 kcal/mol)

CO/C(O)=C(/Cl)NCS  0.0
C[NH+](CS)/C(Cl)=C(\[O-])O  2.2
COC(O)/C(Cl)=[NH+]/C[S-]  20.8
CO/C(O)=C(/Cl)[NH2+]C[S-]  28.2

CC1(C)CCNC1(C)F  0.0
C/C(F)=N/CCC(C)C  12.2
C=NC(C)(F)C(C)(C)C  15.8
C=C(C)C(C)(F)NCC  18.9
C=C(F)NCCC(C)C  23.1
C=C(F)C(C)(C)CCN  24.1
CC(C)=C(C)NCCF  26.7

CC1=CC(C)(C)C(=N)S1  0.0
CC1(C)CC(=S)CC1=N  6.7
CC(=S)CC(C)(C)C#N  7.0
C/C(S)=C/C(C)(C)C#N  10.8
C=C(S)CC(C)(C)C#N  11.2
C=C(C)SN=C=C(C)C  44.7

COBC(CCF)C(C)=O  0.0
C[O+]1[BH2-]C(CCF)C(=O)C1  41.7
C[O+](C)[BH2-]C(=C=O)CCF  56.3
B/C(CCF)=C(\O)COC  57.6
C=[O+][BH2-]C(CCF)C(=C)O  58.8

CN/N=C(\CP)OC  0.0
C=NNC(CP)OC  7.0
C/N=N/C(CP)OC  7.6

CCC1=CCC(C)S1  0.0
C=CCCC(=S)CC  19.6
CCC(=S)[C@H]1C[C@H]1C  22.2
C=CC/C=C(\S)CC  22.6
C/C=C(\S)[C@H]1C[C@H]1C  26.5